Calculated reactions, lowest barriers found (gas phase, electronic energies; reactants and products apart; ±0.5 kcal/mol)

# C=CO.O=C(O)c1ccco1
→ O=CCC1CC=C(C(=O)O)O1: barrier 33.9 kcal/mol, reaction energy -13.2 kcal/mol
→ O=CCC1(C(=O)O)CC=CO1: barrier 36.4 kcal/mol, reaction energy -12.6 kcal/mol
→ O=CCC1C=C(C(=O)O)OC1: barrier 39.0 kcal/mol, reaction energy -12.3 kcal/mol
→ O=C(OCCO)c1ccco1: barrier 44.1 kcal/mol, reaction energy -12.2 kcal/mol
→ C=COC(=O)c1ccco1.O: barrier 49.4 kcal/mol, reaction energy 0.7 kcal/mol
→ C=CO[C@@H]1C=CO[C@H]1C(=O)O: barrier 57.6 kcal/mol, reaction energy 4.8 kcal/mol
→ O=CCOC(O)c1ccco1: barrier 67.1 kcal/mol, reaction energy 8.5 kcal/mol